Loss of ammonia: 6 computed examples (electronic energies, gas phase; products apart; closed-shell steps only; machine-learned potential, ±2 kJ/mol)

reaction energy in kJ/mol
NC(O)C1=NC1 → N.O=CC1=NC1: 58
CCC([SiH3])CCN → C=CC([SiH3])CC.N: 51
CC1(N)C=CCP1 → C=C1C=CCP1.N: 49
CCOC(N)CNC → CCO/C=C/NC.N: 78
CN[C@]1(N)SC(=O)[C@@H](O)C1=N → C/N=C1\SC(=O)C(O)C1=N.N: 42
CC(CN)C[SiH3] → C=C(C)C[SiH3].N: 50